Calculated start, saddle point and product (electronic energies, gas phase; machine-learned potential, ±0.9 kcal/mol)

C=CC(OC/C=C/[N+](=O)[O-])OC(C)=O → C=CC(OC/C=C/ON=O)OC(C)=O ([1,2] shift of a group)

Reactant (Å):
C 2.883 -1.781 0.649
C 2.250 -0.621 0.789
C 0.765 -0.458 0.806
O 0.447 0.547 -0.106
C -0.896 0.984 -0.042
C -1.057 2.219 -0.853
C -0.059 2.803 -1.502
O 0.151 -1.691 0.428
C -0.971 -2.062 1.093
C -1.443 -3.398 0.610
O -1.499 -1.398 1.946
N -0.302 4.013 -2.273
O -1.438 4.460 -2.343
O 0.682 4.509 -2.809
H 3.963 -1.822 0.656
H 2.341 -2.705 0.519
H 2.799 0.304 0.912
H 0.395 -0.193 1.798
H -1.189 1.178 0.995
H -1.571 0.213 -0.426
H -2.045 2.654 -0.914
H 0.966 2.480 -1.534
H -0.695 -4.151 0.851
H -1.554 -3.380 -0.472
H -2.385 -3.644 1.086

Transition state (Å), 62 kcal/mol above it:
C 2.918 -1.747 0.625
C 2.284 -0.589 0.765
C 0.799 -0.424 0.817
O 0.456 0.586 -0.076
C -0.812 1.176 0.161
C -0.963 2.365 -0.728
C -0.110 2.611 -1.727
O 0.181 -1.661 0.448
C -0.935 -2.028 1.121
C -1.388 -3.385 0.674
O -1.470 -1.352 1.960
N -0.590 3.605 -2.905
O -1.629 4.047 -3.322
O 0.156 4.290 -2.052
H 3.997 -1.783 0.615
H 2.378 -2.675 0.513
H 2.830 0.340 0.872
H 0.454 -0.168 1.822
H -0.892 1.484 1.209
H -1.613 0.455 -0.023
H -1.827 3.000 -0.586
H 0.765 2.058 -2.011
H -0.639 -4.121 0.958
H -1.478 -3.407 -0.410
H -2.336 -3.623 1.141

Product (Å), at 3 kcal/mol:
C 2.992 -1.732 0.790
C 2.357 -0.567 0.863
C 0.872 -0.403 0.880
O 0.544 0.580 -0.046
C -0.796 1.031 0.048
C -0.987 2.223 -0.825
C -0.019 2.743 -1.573
O 0.256 -1.646 0.526
C -0.842 -2.023 1.222
C -1.343 -3.344 0.725
O -1.335 -1.380 2.110
N -1.427 3.715 -3.179
O -1.605 4.684 -3.797
O -0.195 3.835 -2.398
H 4.071 -1.772 0.804
H 2.451 -2.662 0.708
H 2.902 0.365 0.938
H 0.507 -0.126 1.872
H -1.032 1.280 1.089
H -1.484 0.236 -0.256
H -1.976 2.662 -0.832
H 0.988 2.359 -1.593
H -0.578 -4.103 0.875
H -1.539 -3.281 -0.343
H -2.245 -3.614 1.261

Bond lengths, start to saddle to product (Å; atoms in order): C7-N12 1.46, 1.61, 2.35; C7-O14 2.27, 1.73, 1.38


C=CC(CF)OC/C=C/C(N)=O → NC(=O)C1CC=C(CF)OCC1

Reactant (Å):
C -2.400 -0.998 -0.086
C -1.299 -1.541 -0.600
C -0.214 -0.761 -1.283
O -0.489 0.623 -1.214
C 0.664 1.437 -1.092
C 1.209 1.497 0.297
C 0.644 0.928 1.360
C -0.133 -1.208 -2.729
F 0.974 -0.645 -3.347
C 1.277 1.049 2.700
N 0.596 0.418 3.696
O 2.323 1.639 2.902
H -2.561 0.069 -0.123
H -3.155 -1.617 0.378
H -1.152 -2.614 -0.563
H 0.745 -0.980 -0.797
H 0.362 2.436 -1.408
H 1.444 1.106 -1.783
H 2.136 2.044 0.441
H -0.282 0.374 1.264
H -0.033 -2.292 -2.795
H -1.022 -0.879 -3.265
H -0.314 0.029 3.538
H 0.927 0.522 4.637

Transition state (Å), 44 kcal/mol above it:
C -1.489 -0.775 0.456
C -0.715 -1.420 -0.486
C -0.102 -0.638 -1.484
O -0.721 0.581 -1.799
C 0.042 1.669 -1.217
C 0.722 1.084 -0.004
C -0.076 0.821 1.123
C 0.638 -1.258 -2.624
F 1.698 -0.440 -2.993
C 0.590 0.236 2.310
N -0.091 0.351 3.491
O 1.653 -0.354 2.232
H -2.119 0.033 0.120
H -1.797 -1.293 1.353
H -0.279 -2.388 -0.277
H 0.801 -0.127 -0.634
H -0.673 2.455 -0.983
H 0.766 2.033 -1.945
H 1.792 1.173 0.139
H -0.984 1.386 1.276
H 1.040 -2.230 -2.344
H -0.013 -1.354 -3.493
H -0.832 1.020 3.584
H 0.397 0.070 4.322

Product (Å), at -17 kcal/mol:
C -1.217 -0.472 0.524
C -0.516 -1.291 -0.517
C -0.225 -0.738 -1.695
O -0.580 0.556 -1.980
C 0.030 1.605 -1.206
C 0.674 1.180 0.101
C -0.291 0.605 1.138
C 0.431 -1.443 -2.826
F 1.672 -0.866 -3.083
C 0.501 -0.026 2.269
N 0.140 0.354 3.523
O 1.383 -0.840 2.068
H -2.053 0.040 0.044
H -1.625 -1.105 1.311
H -0.197 -2.301 -0.309
H 1.457 0.449 -0.089
H -0.762 2.334 -1.030
H 0.790 2.071 -1.833
H 1.165 2.066 0.512
H -0.919 1.405 1.538
H 0.587 -2.493 -2.588
H -0.160 -1.345 -3.736
H -0.619 0.986 3.686
H 0.584 -0.095 4.303

Bond lengths, start to saddle to product (Å; atoms in order): C3-H16 1.10, 1.34, 2.61; C1-C7 3.88, 2.23, 1.55; C6-H16 2.75, 1.37, 1.09